Addition, calculated (gas phase, no zero-point energy; relative to separate molecules; closed-shell steps only; from a machine-learned potential, ±0.8 kcal/mol)

barrier, reaction energy in kcal/mol
C/C(P)=C/NN.SC1=CON1Cl>>C[C@@H](P)[C@H](NN)[C@@H]1ON(Cl)C1=S  6.8  -30.8
C=CN(O)C=C.PC(Cl)=C=CCl>>C=CN(O)C(C)/C(=C/Cl)C(=P)Cl  16.6  -40.1
BC.[N-]=[N+]=NC(=O)CCF>>CBN/N=N/C(=O)CCF  18.6  -44.9
CC(=S)C(N)=S.O=CSC1=NC1>>CC(S)(C(N)=S)N1C=C1SC=O  28.4  16.4
C[Si](C)(C)CC(=O)N=[N+]=[N-].OO>>C[Si](C)(C)CC(O)(N=[N+]=[N-])OO  35.6  -2.0
CC1=CC12CN2.N[C@@H]1C(F)[C@H]1N>>C[C-]1[C@@H]([NH2+][C@H]2[C@H](N)[C@H]2F)[C@]12CN2  38.1  25.8
O=C(Br)P1CN1.O=C(O)CP>>O=C(CP)OC(O)(Br)P1CN1  50.5  0.3
CNC.[N-]=[N+]=NC(=O)CC=O>>CNC[N+](=N)/N=C(\[O-])CC=O  59.4  -2.9
C/N=C/CC=S.S=C=C1C=CC1>>C/N=C(/CC=S)C1C=C(C=S)C1  60.1  -31.7
C=C1NSC1=O.CCN1N=C1C>>CCN1N=C1CCC1=C(O)SN1  64.8  0.6